Isomers, calculated energies in kcal/mol (gas phase, electronic energies; best shapes found; ±0.6 kcal/mol)

| isomer | energy |
|---|---|
| CNC(C)C#CC(C)=C=O | 0.0 |
| C[C@@H]1C#C[C@@H](C)N(C)C1=O | 0.8 |
| CC(=C=O)/C=C1\C(C)N1C | 3.2 |
| C=C1C(=O)/C1=C\C(C)NC | 22.1 |

| isomer | energy |
|---|---|
| Cc1ccc(/C=C/CCC=O)cc1 | 0.0 |
| C=COC(C=C)c1ccc(C)cc1 | 20.5 |
| C=C/C=C1\C=CC(C)=CC1CC=O | 27.9 |
| C=CO[C@@]1(C=C)[C@@H]2C=C(C)C=C[C@@H]21 | 54.3 |